Calculated reactions, lowest barriers found (gas phase, no zero-point energy; reactants and products apart)

reaction, barrier, reaction energy (kJ/mol)
CCC(=O)CS.CN=C=C(O)S >> CCC(O)(CS)/C(=N/C)C(O)=S  44 ± 4  -171 ± 4
CCC(=O)CS.CN=C=C(O)S >> C/N=C/C(=O)S.CCC(=O)CS  71 ± 4  -136 ± 4
CCC(=O)CS.CN=C=C(O)S >> CC/C(=C/S)O/C(=N\C)C(O)S  145 ± 4  -105 ± 4
CCC(=O)CS.CN=C=C(O)S >> CCC(=O)SC(O)=C=NC.CS  273 ± 4  -33 ± 4
CNC(=S)C/C=C/F >> C/N=C(/S)C/C=C/F  166 ± 2  +60 ± 2
CNC(=S)C/C=C/F >> CN/C(S)=C\C=C\F  226 ± 2  +65 ± 2
CNC(=S)C/C=C/F >> C=CCF.CN=C=S  240 ± 2  +73 ± 2
CNC(=S)C/C=C/F >> CN1C(=S)CCC1F  295 ± 9  -101 ± 2
CNC(=S)C/C=C/F >> C#CCC(=S)NC.F  336 ± 2  +92 ± 2